Ring opening, calculated (gas phase, electronic energies; closed-shell steps only; machine-learned potential)

(barrier, reaction energy; kcal/mol)
CNC(C)NN1NO1 → CNC(C)N/N=[NH+]/[O-]: 7.4 ± 2.1, -38.9 ± 0.6
CCO[C@@H]1C(Br)=N[C@H]1C → C/C=N/C(Br)=C/OCC: 27.8 ± 0.6, -8.2 ± 0.6
CSC1=C[C@@H]2C[C@H]12 → CSC1=CCC=C1: 28.8 ± 2.1, -44.6 ± 0.5
OC1=NOC1S → O=N/C(O)=C/S: 29.8 ± 0.4, -7.4 ± 0.4
Cl[C@@]12CN[C@@H]1P2 → ClC1=[PH]=CNC1: 34.7 ± 2.0, 24.4 ± 2.0
S=C=C=CC1CN1 → C=[NH+]/C=C/C#C[S-]: 35.8 ± 2.1, 4.1 ± 0.5
C=NC1(Br)C=CC1(C)C → C=N/C(Br)=C\C=C(C)C: 37.6 ± 0.7, -7.8 ± 0.6
C/C(=C\NN)[C@@]1(F)N[C@@H]1P → C/C(=C\NN)[C-](F)/[NH+]=C\P: 43.3 ± 2.1, 19.2 ± 0.7
N=CCN1CNC1=N → C=[N+](CC=N)C(=N)[NH-]: 45.0 ± 0.6, 22.6 ± 0.6
C[C@@]1(CN)O[C@@H]1F → C/C(CN)=[O+]/[CH-]F: 61.4 ± 2.1, 53.2 ± 0.5